Calculated reactions, lowest barriers found (electronic energies, gas phase; reactants and products apart; closed-shell steps only; machine-learned potential)

product, barrier, reaction energy (kcal/mol)

CC1=CC(=O)OC1=O.CCO
CCOC1(O)C=C(C)C(=O)O1	36.7 ± 0.5	-6.1 ± 0.5
CCOC1(C)CC(=O)OC1=O	44.9 ± 0.5	-11.5 ± 0.4
C/C=C/C(=O)OC(=O)OCC	73.6 ± 0.5	-5.7 ± 0.4
CCOC1(C)C=C(O)OC1=O	76.6 ± 0.5	8.6 ± 0.5
CCOC1C(=O)OC(O)=C1C	81.4 ± 0.5	11.3 ± 0.5
C=C(N)/C=C\N.FC1C=NCC1
C[C@](N)(/C=C\N)[C@H]1N=CC[C@H]1F	39.1 ± 0.8	-22.5 ± 0.8
C=C(N)CC(N)N1C=C(F)CC1	46.3 ± 0.8	-8.0 ± 0.8
CC(C)=CC=C=S
C=C(C)/C=C\C=S	32.1 ± 0.5	-0.7 ± 0.5
CC1(C)C=CC1=S	33.1 ± 0.5	2.9 ± 0.5
C=C(C)C1C=C1S	56.4 ± 0.5	31.8 ± 0.5
CC1C=CC(=S)C1	71.7 ± 2.1	-21.9 ± 0.5
Cn1[c-][n+](C)cc1-c1ccc([N+](=O)[O-])cc1
Cn1[c-][n+](C)cc1-c1ccc(ON=O)cc1	65.0 ± 1.1	1.8 ± 1.1
CS(=O)C1=CC(=O)OC1=O.O=CO
C[S+](O)C1=C([O-])OC(=O)C1OC=O	25.0 ± 0.9	2.9 ± 0.9
C[S+]1OC(O)OC2C(=O)OC([O-])=C21	29.0 ± 0.9	16.7 ± 0.9
C[S+](O)C1=C([O-])OC(=O)C1C(=O)O	48.3 ± 0.9	-17.9 ± 0.9
CP(C)C1=CC(=O)OC1=O.Nc1ccccc1
CP(C)[C@]12C(=O)OC(=O)[C@H]1[C@@H]1C=C[C@H]2C(N)=C1	25.6 ± 1.2	-2.3 ± 1.2
OCC1NC1=S
N=C1SC1CO	29.4 ± 0.5	-13.2 ± 0.4
OCCN=C=S	47.5 ± 0.4	-33.0 ± 0.4
S[C@]12N[C@H]1CO2	55.4 ± 0.4	14.4 ± 0.4
OCC1N=C1S	57.4 ± 0.4	3.7 ± 0.4
N=C(C=S)CO	62.0 ± 0.5	-17.4 ± 0.4
O.O=C1C=C([SiH3])C(=O)O1
O=C1C=C([SiH2]O)C(=O)O1.[H][H]	30.9 ± 0.6	-18.8 ± 0.6
O=C(O)/C=C(/[SiH3])C(=O)O	38.2 ± 0.6	-8.1 ± 0.6
O=C1C=C([SiH3])C(O)(O)O1	41.2 ± 0.7	-2.7 ± 0.6
O=C1OC(O)(O)C=C1[SiH3]	41.3 ± 0.6	-2.9 ± 0.6
O=C1OC(=O)[C@H]([SiH3])[C@H]1O	49.7 ± 0.6	-7.8 ± 0.6
O=C1CC(O)([SiH3])C(=O)O1	54.6 ± 0.6	-5.6 ± 0.6